Calculated start, saddle point and product (electronic energies, gas phase; from a machine-learned potential, ±1.3 kcal/mol)

FC1(F)CC12CN2 → CC(F)(F)C1=NC1

12
reactant, positions in Å
F -0.45 -0.53 -2.27
C 0.28 0.07 -1.32
F 0.88 1.16 -1.83
C 1.03 -0.78 -0.34
C -0.16 0.06 0.06
C -0.58 0.97 1.12
N -1.43 -0.18 0.69
H 0.88 -1.84 -0.42
H 2.01 -0.45 -0.04
H -0.07 0.89 2.08
H -0.98 1.93 0.87
H -1.33 -0.94 1.35

12
transition state, 61.4 kcal/mol above the reactant
F -0.10 -0.52 -2.21
C 0.40 0.08 -1.09
F 1.37 0.92 -1.53
C 0.96 -0.95 -0.13
C -0.73 0.72 -0.35
C -0.90 0.99 1.07
N -1.40 -0.22 0.34
H 1.17 -0.55 0.86
H 1.79 -1.52 -0.52
H -0.10 0.82 1.78
H -1.67 1.69 1.37
H -0.69 -1.10 0.35

12
product, -18.2 kcal/mol relative to the reactant
F -0.38 -0.69 -1.94
C 0.24 -0.07 -0.91
F 0.84 1.04 -1.42
C 1.27 -0.98 -0.30
C -0.80 0.38 0.06
C -1.19 1.14 1.23
N -2.01 0.19 0.31
H 1.77 -0.47 0.52
H 1.99 -1.24 -1.06
H -0.98 0.76 2.22
H -1.42 2.19 1.14
H 0.78 -1.88 0.08

Bond lengths, start to saddle to product (Å; atoms in order): C4–C5 1.51, 2.38, 2.50; N7–H12 1.01, 1.14, 3.49; C4–H12 2.91, 1.72, 1.09